Computed reactions, easiest found (gas phase, no zero-point energy)

{"reactant": "C=CCCC(C=C)CF", "reactions_kcal_mol": [{"product": "CC1CC=C(CF)CC1", "reaction_energy": -27.3, "barrier": 48.2, "error": 0.6}, {"product": "C=C1CCC(CF)CC1", "reaction_energy": -26.1, "barrier": 58.7, "error": 2.1}, {"product": "C=CCCC1(CF)CC1", "reaction_energy": 3.1, "barrier": 74.2, "error": 0.6}, {"product": "C=C1CC[C@@H](CF)[C@@H]1C", "reaction_energy": -21.7, "barrier": 77.0, "error": 2.1}, {"product": "C=C[C@@H]1CC[C@@H](C)[C@H]1F", "reaction_energy": -21.4, "barrier": 91.8, "error": 0.7}, {"product": "C=C1CC[C@@H](CF)[C@H]1C", "reaction_energy": -20.6, "barrier": 94.9, "error": 0.6}]}